Calculated reaction energies (electronic energies, gas phase; reactants and products apart; closed-shell steps only; from a machine-learned potential, ±0.6 kcal/mol)

reaction, reaction energy (kcal/mol)
CCC1=C(F)OCCO1>>C=C.CCC(=O)C(=O)F  -2
CC(C=N)(CN)OC=O>>C/C(=C\N)OC=O.C=N  27
CC(C=N)(CN)OC=O>>C[C@@]1(OC=O)CN[C@H]1N  5
CC(C=N)(CN)OC=O>>CC(=C=N)CN.O=CO  22
CC(C=N)(CN)OC=O>>CC(=O)CN.N=CC=O  22
CC(C=N)(CN)OC=O>>C#N.C[C-]1C[NH2+]1.O=CO  89
CC(C=N)(CN)OC=O>>C=N.CC(C=N)OC=O  24
CP(C)OC=N.CSCOCCl>>CP(C)O.N=CCSCOCCl  3
CP(C)OC=N.CSCOCCl>>CP(C)OC(=N)CCl.CSCO  -11
CCN1OC1OC>>CCNC(=O)OC  -78
CCN1OC1OC>>C/C=N/C(O)OC  -47
CCN1OC1OC>>C/C=N\C(O)OC  -45